Computed reactions, easiest found (gas phase, electronic energies; products apart; closed-shell steps only; machine-learned potential, ±0.016 eV)

Start: CC/C(O)=C(\CC)OC
1. CCC(=O)C(CC)OC; activation energy 2.94 eV; ΔE = -0.38 eV
2. CC.CCC(=C=O)OC; activation energy 4.23 eV; ΔE = +1.27 eV  (loss of ethane)